Calculated relative energies of isomers, kcal/mol (gas phase, electronic energies; best shapes found; ±0.6 kcal/mol)

CCCC(=O)C(C)(C)O  0.0
CC(C)(O)C1CCCO1  6.0
CC(=O)C(C)CCCO  7.4
CC(C)(O)/C=C/CCO  19.7

C=C/C(S)=C1/NCCO1  0.0
C/C=C(/[S-])C1=[NH+]CCO1  8.0
C=CC(=S)C1NCCO1  10.8
C=CC(=S)/C=N/CCO  12.2
C=C=C(S)C1NCCO1  24.3
[S-]C1=CC[NH+]2CCOC12  28.0

C=C(C)/C(C=S)=[NH+]\[O-]  0.0
C=C1CSCC12NO2  1.3
C=C(C)C1(C=S)NO1  18.2
C=C1C[C@H](S)[C@@]12NO2  23.5

C=C(C=O)N1C=C(OC)C1  0.0
C=C=CO/C(=C/N=C)OC  18.3
C=C=COC1(OC)C=NC1  23.8

CCC1=[N+]([S-])CCNC1  0.0
C=C1CNCCN1SC  6.0
C=CNC/C(C)=N/SC  7.3
C=C(C)N(CC=N)SC  13.3
CSN1CCN2CC21C  19.1
C=CN(CCN=C)SC  22.7
C=NCC(=C)N(C)SC  23.0
C=C1[CH-]NCC[NH+]1SC  74.0

NCC(=C=O)C(N)Cl  0.0
N[C@H]1C(=O)[C@@H]1[C@H](N)Cl  23.3
N[C@H](Cl)[C@]1(N)C=C1O  34.9
N[C@H]1C(O)=C1[C@H](N)Cl  37.6